Computed reactions, easiest found (gas phase, electronic energies; reactants and products apart; closed-shell steps only; machine-learned potential)

C/C(N)=C(/S)Br.C/C=C1/NC1F

| product | barrier (kcal/mol) | reaction energy (kcal/mol) | kind |
|---|---|---|---|
| CC[C@]1([C@@](C)(N)C(=S)Br)N[C@@H]1F | 19.3 ± 0.8 | -32.3 ± 0.8 | addition |
| C[C@H](C1=N[C@@H]1F)[C@](C)(N)[C@@H](S)Br | 25.5 ± 0.8 | -28.4 ± 0.8 | addition |
| CC[C@]1([C@@](S)(Br)C(C)=N)N[C@@H]1F | 30.0 ± 0.8 | -33.5 ± 0.8 | addition |
| C/C=C1\[C@H](F)N1[C@@](C)(N)[C@H](S)Br | 33.4 ± 0.8 | -18.1 ± 0.9 | addition |
| C=C[C@]1([C@@](C)(N)[C@H](S)Br)N[C@@H]1F | 39.8 ± 0.8 | -27.9 ± 0.8 | addition |


NC1=C(C#CF)C1Cl

| product | barrier (kcal/mol) | reaction energy (kcal/mol) | kind |
|---|---|---|---|
| NC1(Cl)C=C1C#CF | 22.5 ± 0.6 | +6.1 ± 0.6 | [1,3] shift of a group |
| NC1=CC1=C=C(F)Cl | 30.9 ± 0.6 | -7.3 ± 0.6 | [1,5] shift of a group |
| N=C1C(=C=CF)C1Cl | 39.6 ± 0.6 | -3.9 ± 0.6 | [1,5] hydrogen shift |
| NC1=C(Cl)C1=C=CF | 68.7 ± 0.6 | -4.1 ± 0.6 | [1,5] hydrogen shift |


O=N[C@](O)(ON=S)[C@H]1ONS1

| product | barrier (kcal/mol) | reaction energy (kcal/mol) | kind |
|---|---|---|---|
| N=[S+]N([O-])C(O)(C=O)ON=S | 27.6 ± 2.2 | -39.0 ± 0.8 |  |
| O=NSO/N=C(/O)C1ONS1 | 36.6 ± 0.8 | -11.8 ± 0.8 | [3,3] sigmatropic shift |


CC(=O)ONCCC#N

| product | barrier (kcal/mol) | reaction energy (kcal/mol) | kind |
|---|---|---|---|
| CC(=O)O.N#CCC=N | 43.5 ± 0.6 | -21.6 ± 0.6 | loss of acetic acid |
| C=C=N.C=NOC(C)=O | 60.1 ± 0.6 | +44.4 ± 0.6 |  |
| C=NCC#N.CC(=O)O | 60.3 ± 0.7 | -13.4 ± 0.6 | loss of acetic acid |
| C=C(O)ONCCC#N | 77.5 ± 0.6 | +27.1 ± 0.6 | [1,3] hydrogen shift |
| CC(=O)ONCC=C=N | 93.9 ± 0.6 | +26.7 ± 0.6 |  |